Lowest calculated barriers found (electronic energies, gas phase; machine-learned potential, ±0.03 eV)

{"reactant": "CN1C[C@@H]2O[C@H]1[C@H]2P", "reactions_ev": [{"product": "C[N+]1=C[C@@H](P)[C@@H]([O-])C1", "barrier": 0.85, "reaction_energy": 0.53, "type": "ring opening"}, {"product": "CN(C=O)C/C=C/P", "barrier": 1.66, "reaction_energy": -1.33}]}